Calculated start, saddle point and product (gas phase, no zero-point energy; ±3 kJ/mol)

C/C=C(\F)C(=O)C(N)=O → C/C=C(\F)C1(O)OC1=N

Reactant (Å):
C 1.840 0.953 1.863
C 1.019 0.448 0.729
C -0.306 0.279 0.781
F -0.982 0.574 1.903
C -1.194 -0.227 -0.277
O -2.388 -0.342 -0.088
C -0.626 -0.638 -1.654
N -1.591 -1.154 -2.434
O 0.538 -0.510 -1.984
H 2.405 1.833 1.551
H 1.231 1.210 2.724
H 2.568 0.198 2.158
H 1.489 0.191 -0.207
H -2.533 -1.191 -2.088
H -1.360 -1.448 -3.363

Transition state (Å), 207 kJ/mol above it:
C 1.778 0.472 1.890
C 0.938 0.145 0.710
C -0.373 0.390 0.619
F -1.056 0.959 1.619
C -1.168 0.006 -0.517
O -2.447 0.187 -0.409
C -0.618 -0.429 -1.821
N -0.860 -1.615 -2.247
O -0.126 0.662 -2.240
H 2.555 1.181 1.602
H 1.190 0.898 2.697
H 2.282 -0.426 2.248
H 1.394 -0.305 -0.162
H -2.867 -0.232 -1.178
H -0.516 -1.718 -3.201

Product (Å), at 192 kJ/mol:
C 1.725 0.215 1.942
C 0.846 -0.118 0.784
C -0.312 0.477 0.522
F -0.814 1.438 1.310
C -1.173 0.159 -0.628
O -2.486 0.127 -0.317
C -0.638 -0.365 -1.852
N -0.271 -1.356 -2.524
O -0.828 0.959 -1.926
H 2.689 0.583 1.590
H 1.274 0.975 2.574
H 1.917 -0.673 2.543
H 1.151 -0.893 0.094
H -2.977 -0.275 -1.038
H -0.002 -1.078 -3.466

Bond lengths, start to saddle to product (Å; atoms in order): N8-H14 1.00, 2.66, 3.27; C5-O9 2.45, 2.12, 1.56; O6-H14 2.18, 0.97, 0.96